Calculated reactions, lowest barriers found (electronic energies, gas phase; relative to separate molecules; ±0.04 eV)

reactant: C1=C2CN=NC12.C=CCC(=O)Cl
product: O=C(Cl)/C=C\C[C@H]1[C@@H]2CN=N[C@H]12
barrier: 0.62 eV
reaction energy: -2.89 eV

reactant: C1=C2CN=NC12.C=CCC(=O)Cl
product: C=C/C=C(\Cl)O[C@]12CN=N[C@H]1C2
barrier: 1.16 eV
reaction energy: -1.66 eV